Loss of carbon dioxide, calculated (gas phase, electronic energies; products apart; closed-shell steps only; from a machine-learned potential, ±3 kJ/mol)

(barrier, reaction energy; kJ/mol)
NC(=O)C(C(=O)O)c1ccccc1 → N/C(O)=C\c1ccccc1.O=C=O: 104, 61
N#C/C=C/CC(=O)O → C=CCC#N.O=C=O: 200, -17
O=C(O)C([SiH3])c1ccccc1 → O=C=O.[SiH3]/C=C1\C=CC=CC1: 231, 109
O=C(O)[C@H](c1ccccc1)[C@@H]1CO1 → C1=CC/C(=C/C2CO2)C=C1.O=C=O: 236, 109
NC(=O)C(C(=O)O)c1ccccc1 → NC(=O)/C=C1/C=CC=CC1.O=C=O: 261, 93
N#C/C=C/CC(=O)O → C/C=C/C#N.O=C=O: 327, -31